Loss of ammonia: 10 computed examples (gas phase, electronic energies; products apart; closed-shell steps only; machine-learned potential, ±0.6 kcal/mol)

(reaction energy, barrier; kcal/mol)
C=COC(C)(C)[C@H](C)[C@H](C)N>>C=COC(C)(C)/C(C)=C\C.N  14  79
CC=C=C=C(Cl)C(=O)C(N)O>>CC=C=C=C(Cl)C(=O)C=O.N  17  40
C=C(O)[C@H](C)[C@H](N)CS>>C=C(O)/C(C)=C/CS.N  12  68
C[SiH](S)CC(=S)CON>>C[SiH](S)CC(=S)C=O.N  -34  55
C=C(C)C(C)(N)/N=C(/C)O>>C=C(C)/C(C)=N\C(C)=O.N  10  21
CC(F)(Br)/C(=C/N)SN>>CC(F)(Br)C(=S)C=N.N  13  29
C[C@H]1CC(=O)S[C@]2(C)N[C@]12N>>C[C@H]1CC(=O)S[C@]2(C)N=C12.N  30  56
CC(C)(F)C(N)(O)F>>CC(C)(F)C(=O)F.N  9  44
NC1C=C(Cl)CS1>>Clc1ccsc1.N  -2  56
CC[C@H]1CNC[C@H]1N>>CCC1C=CNC1.N  11  73